Addition, calculated barrier and reaction energy (gas phase, no zero-point energy; relative to the pair in contact; closed-shell steps only; ±3 kJ/mol)

(barrier, reaction energy; kJ/mol)
- CC#CCS(=O)(=O)Cl.[F-] → C/C(F)=[C-]/CS(=O)(=O)Cl: 31, -8
- C#CCCS(=O)(=O)Cl.O=[N+]=O → O=[N+](O)C=C=CCS(=O)(=O)Cl: 76, -122
- C=CCCS(=O)(=O)Cl.[C-]#N → N#CC[CH-]CCS(=O)(=O)Cl: 110, +81
- O=CCS(=O)(=O)Cl.[CH2-]C#N → C#C[N-]C(O)CS(=O)(=O)Cl: 143, +63
- CC#[O+].O=C(O)CS(=O)(=O)Cl → CC(=[OH+])O/C(O)=C\S(=O)(=O)Cl: 174, +104
- CC#[O+].O=S(=O)(Cl)COC(F)(F)F → O=CC[O+]=S(=O)(Cl)COC(F)(F)F: 264, +109